Calculated reactions, lowest barriers found (gas phase, electronic energies; reactants and products apart; closed-shell steps only; machine-learned potential)

Reactant: CC1([SiH3])C=CCCO1
Product: CC1C=CCCO[SiH2]1
Reaction energy: -36.1 ± 0.6 kcal/mol
Barrier: 46.6 ± 0.6 kcal/mol

Reactant: CC1([SiH3])C=CCCO1
Product: C=C([SiH3])/C=C\CCO
Reaction energy: +10.1 ± 0.6 kcal/mol
Barrier: 63.0 ± 0.6 kcal/mol

Reactant: CC1([SiH3])C=CCCO1
Product: C/C([SiH3])=C/CCC=O
Reaction energy: -0.5 ± 0.6 kcal/mol
Barrier: 67.1 ± 0.6 kcal/mol

Reactant: CC1([SiH3])C=CCCO1
Product: C.[SiH3]C1=CC=CCO1
Reaction energy: +13.7 ± 0.6 kcal/mol
Barrier: 72.5 ± 2.1 kcal/mol

Reactant: CC1([SiH3])C=CCCO1
Product: C=C/C=C\C(C)(O)[SiH3]
Reaction energy: +12.4 ± 0.6 kcal/mol
Barrier: 75.7 ± 0.6 kcal/mol

Reactant: SC1=CCOC(Br)=C1
Product: C=C/C(S)=C\C(=O)Br
Reaction energy: -9.6 ± 0.6 kcal/mol
Barrier: 17.3 ± 0.6 kcal/mol

Reactant: SC1=CCOC(Br)=C1
Product: S=C1C=C(Br)OCC1
Reaction energy: -9.7 ± 0.6 kcal/mol
Barrier: 48.9 ± 0.6 kcal/mol

Reactant: SC1=CCOC(Br)=C1
Product: SC1=CC(Br)OC=C1
Reaction energy: -7.2 ± 0.6 kcal/mol
Barrier: 49.3 ± 0.6 kcal/mol

Reactant: SC1=CCOC(Br)=C1
Product: S[C@@]12C=CO[C@]1(Br)C2
Reaction energy: +12.4 ± 0.6 kcal/mol
Barrier: 55.8 ± 0.6 kcal/mol

Reactant: SC1=CCOC(Br)=C1
Product: SC1=CCO[C]C1Br
Reaction energy: +45.1 ± 0.6 kcal/mol
Barrier: 59.9 ± 0.6 kcal/mol

Reactant: SC1=CCOC(Br)=C1
Product: SC1=C[C@@]2(Br)O[C@H]2C1
Reaction energy: +7.7 ± 0.6 kcal/mol
Barrier: 72.4 ± 0.6 kcal/mol

Reactant: FOC1CC[SiH2]/C(=N/Cl)C1
Product: F.O=C1CC[SiH2]/C(=N/Cl)C1
Reaction energy: -74.5 ± 0.7 kcal/mol
Barrier: 41.7 ± 0.7 kcal/mol

Reactant: FOC1CC[SiH2]/C(=N/Cl)C1
Product: FC1C/C(=N\Cl)[SiH2]CCO1
Reaction energy: -69.4 ± 0.7 kcal/mol
Barrier: 49.7 ± 0.8 kcal/mol

Reactant: B[C@@H](N)[C@](C)(Cl)C=N
Product: C[C@@]1(C=N)[NH2+][C@@H]1[BH2-]Cl
Reaction energy: -6.8 ± 0.6 kcal/mol
Barrier: 17.0 ± 0.6 kcal/mol

Reactant: B[C@@H](N)[C@](C)(Cl)C=N
Product: CC(Cl)([BH2-]C=[NH2+])C=N
Reaction energy: -7.5 ± 0.6 kcal/mol
Barrier: 17.0 ± 0.6 kcal/mol

Reactant: B[C@@H](N)[C@](C)(Cl)C=N
Product: BC(N)C(=C)Cl.C=N
Reaction energy: +28.1 ± 0.6 kcal/mol
Barrier: 83.6 ± 2.1 kcal/mol

Reactant: CN(C)C.CO[SiH2]Cl
Product: C.CO[SiH](Cl)N(C)C
Reaction energy: -33.2 ± 0.6 kcal/mol
Barrier: 70.8 ± 0.6 kcal/mol

Reactant: F[SiH2]Cl.P
Product: F[SiH](P)Cl.[H][H]
Reaction energy: -0.9 ± 0.3 kcal/mol
Barrier: 56.1 ± 0.3 kcal/mol

Reactant: F[SiH2]Cl.P
Product: Cl.F[SiH2]P
Reaction energy: +20.8 ± 0.3 kcal/mol
Barrier: 56.2 ± 0.3 kcal/mol

Reactant: F[SiH2]Cl.P
Product: F.P[SiH2]Cl
Reaction energy: +28.2 ± 0.3 kcal/mol
Barrier: 65.9 ± 0.3 kcal/mol

Reactant: F[SiH2]Cl.P
Product: F[SiH3].PCl
Reaction energy: +25.4 ± 0.3 kcal/mol
Barrier: 68.9 ± 0.3 kcal/mol

Reactant: F[SiH2]Cl.P
Product: FP.[SiH3]Cl
Reaction energy: +34.7 ± 0.3 kcal/mol
Barrier: 72.3 ± 0.3 kcal/mol